Calculated relative energies of isomers, eV (gas phase, no zero-point energy; best shapes found; machine-learned potential)

| isomer | energy |
|---|---|
| O=C1N=C(Cl)C(=S)N1 | 0.00 |
| O=C(N=C=C=S)NCl | 3.48 ± 0.09 |
| N=C([O-])/N=C(/Cl)C#[S+] | 3.81 ± 0.09 |
| S=C=C(Cl)/N=C1\NO1 | 4.63 ± 0.03 |

| isomer | energy |
|---|---|
| C/N=C/C(=O)S | 0.00 |
| C/N=C/C(O)=S | 0.02 ± 0.02 |
| C/N=C\C(O)=S | 0.37 ± 0.02 |
| C[NH+]=C=C(O)[S-] | 1.34 ± 0.02 |
| C[NH+]=C=C([O-])S | 1.36 ± 0.02 |
| CN=C=C(O)S | 1.40 ± 0.02 |

| isomer | energy |
|---|---|
| C=C/C(=N\C)S/C=C/C | 0.00 |
| C=N/C(=C\C)S/C=C/C | 0.00 |
| C=C/C(=[NH+]\[CH2-])S/C=C/C | 1.06 ± 0.03 |

| isomer | energy |
|---|---|
| CCC/C=C(CC)/C(C)=N/S | 0.00 |
| CCC/C=C(CC)/C(C)=[NH+]/[S-] | 0.15 ± 0.03 |
| CC/C(=C(\C)NS)[C@@H]1C[C@@H]1C | 0.74 ± 0.03 |